Calculated relative energies of isomers, kcal/mol (electronic energies, gas phase; best shapes found; machine-learned potential)

isomer,energy
CCCC(C)/C=C/N,0.0
CCCCC/C=C/N,0.2 ± 0.6
CC/C=C/C(C)CN,3.1 ± 0.6
CCC/C=C/CCN,3.2 ± 0.6
C=C(CCC)CCN,3.7 ± 0.6
CCCC/C=C/CN,4.1 ± 0.6
CCC[C@@H]1C[C@H]1CN,9.4 ± 0.6

isomer,energy
C/C=C(/Cl)C=C=CC=N,0.0
C=C/C(Cl)=C\[C@@H]1[C@H]2N[C@@H]12,33.7 ± 0.6
C/C=C(Cl)\C=C1/[C@H]2N[C@@H]12,43.3 ± 0.6

isomer,energy
CC1CPOC1=S,0.0
CC1=C(S)OPC1,9.0 ± 0.5
C=POC(=S)CC,15.7 ± 0.5
C[C@@H]1CP2O[C@]12S,25.8 ± 0.5
C[C@@H]1CP=[O+][C@H]1[S-],41.3 ± 2.1
C[C@@H]1CP=[O+][C@@H]1[S-],42.3 ± 2.1

isomer,energy
C#CCC#CC(F)(F)F,0.0
C#CC1C=C1C(F)(F)F,14.6 ± 0.6
FC(F)(F)C#CC1C=C1,15.9 ± 0.6

isomer,energy
CC(=O)C#CCCF,0.0
O=CCC#CCCF,5.3 ± 0.6
OCC=C=C=CCF,25.6 ± 0.6
FCCC#CC1CO1,28.6 ± 0.6

isomer,energy
CC1=C(C=N)C(=O)CC1,0.0
C/C=C(/C)C(=C=O)C=N,26.7 ± 0.6
C=C/C(C)=C(/C=N)C=O,29.7 ± 0.6

isomer,energy
CO/C(C=O)=C(/CO)C(C)=O,0.0
COC1=CO[C@@H](O)[C@H]1[C@@H]1CO1,21.6 ± 0.5
COC(=C=O)/C(=C\CO)CO,26.8 ± 0.5
CO/C(C=O)=C(/CO)C1CO1,27.1 ± 0.5
CO[C@@H](C=O)[C@]1([C@H]2CO2)CO1,42.3 ± 0.5
CO/C(=C/O)[C@@]1([C@@H]2CO2)CO1,44.6 ± 0.5

isomer,energy
O=C1CC/C(=C\Cl)O1,0.0
O=C1CCC(Cl)=CO1,2.1 ± 0.6
O=C1CCC=C(Cl)O1,2.2 ± 0.6
O=C(O)CCC#CCl,26.6 ± 0.6
OC(O)=CCC#CCl,53.3 ± 0.6
OC12CCC1=C(Cl)O2,73.0 ± 0.6

isomer,energy
C[C@@H]1CCN[C@@H](Cl)[C@]1(C)F,0.0
C=C[C@@H](C)[C@@](C)(F)[C@@H](N)Cl,18.9 ± 0.7
C=N[C@@H](Cl)[C@](C)(F)C(C)C,21.4 ± 0.7
C=C(F)C(C)CCNCCl,26.3 ± 0.7

isomer,energy
CSCC#CC(=O)O,0.0
CSCC(O)=C=C=O,6.8 ± 0.6
CSC=C=C=C(O)O,29.1 ± 0.6